Calculated barriers (electronic energies, gas phase; closed-shell steps only; from a machine-learned potential)

{
  "reactant": "C[C@@H]1N[C@H]2CC[C@@]12F",
  "reactions_kj_mol": [
    {
      "product": "C[C@@H]1N=CCC[C@H]1F",
      "barrier": 214,
      "error": 2
    },
    {
      "product": "CC1NC2=C1CC2.F",
      "barrier": 379,
      "error": 2,
      "type": "loss of hydrogen fluoride"
    }
  ]
}


{
  "reactant": "CC1=C(/C(N)=C\\O)C1",
  "reactions_kj_mol": [
    {
      "product": "CC1C/C1=C(\\N)C=O",
      "barrier": 121,
      "error": 2,
      "type": "[1,5] hydrogen shift"
    },
    {
      "product": "C=C1C/C1=C(\\N)CO",
      "barrier": 191,
      "error": 2,
      "type": "[1,5] hydrogen shift"
    },
    {
      "product": "CC1=CC/1=C(/N)CO",
      "barrier": 278,
      "error": 2,
      "type": "[1,5] hydrogen shift"
    }
  ]
}


{
  "reactant": "C=C1CC2CC(C#N)=C2C1=O",
  "reactions_kj_mol": [
    {
      "product": "C=C(C#N)C1=CCC(=C)C1=O",
      "barrier": 104,
      "error": 3,
      "type": "ring opening"
    },
    {
      "product": "N=C1CC2=CC3CC1=C3C2=O",
      "barrier": 641,
      "error": 3
    }
  ]
}


{
  "reactant": "CC1(C)N=CCC(=O)C1(C)Cl",
  "reactions_kj_mol": [
    {
      "product": "C=C1C(=O)CC=NC1(C)C.Cl",
      "barrier": 259,
      "error": 3,
      "type": "loss of hydrogen chloride"
    },
    {
      "product": "CC(C)=NC1C/C(=C(/C)Cl)O1",
      "barrier": 265,
      "error": 3,
      "type": "[3,3] sigmatropic shift"
    },
    {
      "product": "CC1(C)N=CC=C(O)C1(C)Cl",
      "barrier": 276,
      "error": 3,
      "type": "[1,3] hydrogen shift"
    },
    {
      "product": "C.CC1=NC=CC(=O)C1(C)Cl",
      "barrier": 297,
      "error": 3,
      "type": "loss of methane"
    },
    {
      "product": "C=C(C)C(C)(Cl)C(=O)CC=N",
      "barrier": 309,
      "error": 3
    },
    {
      "product": "CC(Cl)C(C)(C)/N=C\\C=C=O",
      "barrier": 380,
      "error": 3
    },
    {
      "product": "CC1(C)NC=CC(=O)C1(C)Cl",
      "barrier": 421,
      "error": 3
    }
  ]
}


{
  "reactant": "C=CSNSC(C)O",
  "reactions_kj_mol": [
    {
      "product": "C=CSNS.CC=O",
      "barrier": 232,
      "error": 2,
      "type": "loss of acetaldehyde"
    },
    {
      "product": "CC=S=NSC(C)O",
      "barrier": 272,
      "error": 2,
      "type": "[1,4] hydrogen shift"
    },
    {
      "product": "C=CSNSC=C.O",
      "barrier": 313,
      "error": 2,
      "type": "loss of water"
    }
  ]
}


{
  "reactant": "C=C(C)C(N)(BOC)COC",
  "reactions_kj_mol": [
    {
      "product": "COBC1(COC)NC1(C)C",
      "barrier": 310,
      "error": 3
    },
    {
      "product": "C=C(C)C1(N)CB1OC.CO",
      "barrier": 463,
      "error": 9,
      "type": "loss of methanol"
    },
    {
      "product": "COC[C@@]1(N)BOCC[C@H]1C",
      "barrier": 493,
      "error": 3
    }
  ]
}


{
  "reactant": "CC1OC(Br)=CCN1O",
  "reactions_kj_mol": [
    {
      "product": "CC1=NCC=C(Br)O1.O",
      "barrier": 270,
      "error": 3,
      "type": "loss of water"
    },
    {
      "product": "C=CO/C(Br)=C\\CNO",
      "barrier": 322,
      "error": 3
    },
    {
      "product": "C/C=N\\C=C/C(=O)Br.O",
      "barrier": 418,
      "error": 3,
      "type": "loss of water"
    },
    {
      "product": "CCO/C(Br)=C\\CN=O",
      "barrier": 454,
      "error": 3
    }
  ]
}


{
  "reactant": "CC1(C2OC(=S)O2)CCC=N1",
  "reactions_kj_mol": [
    {
      "product": "CC1(C=O)CCC=N1.O=C=S",
      "barrier": 139,
      "error": 3,
      "type": "retro-[2+2] cycloaddition"
    },
    {
      "product": "CC1=NC=CC1.S=C1OCO1",
      "barrier": 320,
      "error": 3
    },
    {
      "product": "C.S=C1OC(C2=NC=CC2)O1",
      "barrier": 349,
      "error": 3,
      "type": "loss of methane"
    }
  ]
}